Calculated start, saddle point and product (gas phase, no zero-point energy; machine-learned potential, ±2 kcal/mol)

O=NC(=O)C1CNC1=O → C=[NH+]/C([O-])=C\C(=O)N=O (ring opening)

Reactant (Å):
O -2.35 1.81 -0.38
N -1.44 2.24 0.29
C -0.58 1.12 0.84
O -0.02 1.33 1.87
C -0.49 -0.12 0.01
C 0.45 -1.22 0.55
N 1.31 -0.96 -0.61
C 0.54 0.02 -1.16
O 0.62 0.70 -2.13
H -1.47 -0.44 -0.34
H 0.01 -2.22 0.55
H 0.90 -0.98 1.50
H 2.18 -1.37 -0.92

Transition state (Å), 46.1 kcal/mol above it:
O -2.07 2.34 0.81
N -1.25 1.69 1.41
C -0.17 1.17 0.52
O 0.96 1.46 0.85
C -0.64 0.35 -0.57
C 0.40 -1.40 0.53
N 1.22 -1.01 -0.44
C 0.35 -0.31 -1.41
O 0.45 -0.38 -2.60
H -1.60 0.63 -0.99
H -0.45 -2.00 0.27
H 0.72 -1.36 1.56
H 2.11 -0.58 -0.21

Product (Å), at +12.7 kcal/mol:
O -1.36 3.39 -0.15
N -1.15 2.76 0.85
C -0.41 1.49 0.58
O 0.54 1.30 1.36
C -0.92 0.69 -0.45
C 1.34 -2.03 0.03
N 0.74 -0.93 0.15
C -0.41 -0.58 -0.77
O -0.71 -1.41 -1.59
H -1.75 1.06 -1.04
H 0.99 -2.71 -0.75
H 2.16 -2.27 0.68
H 0.96 -0.16 0.84

Changing bonds at start, saddle and product (Å; atoms numbered as listed): C5-C6 1.54, 2.31, 3.57